Calculated reactions, lowest barriers found (gas phase, electronic energies; relative to separate molecules; machine-learned potential, ±0.9 kcal/mol)

From Clc1coc(Cl)n1.N=C(O)C(=O)Cl
  O=C(Cl)[C@]1(O)N[C@]2(Cl)N=C(Cl)[C@H]1O2   barrier 33.1 kcal/mol   ΔE -3.0 kcal/mol  ([4+2] cycloaddition)